Lowest calculated barriers found (gas phase, no zero-point energy; products in contact; machine-learned potential, ±0.3 kcal/mol)

reaction, barrier, reaction energy (kcal/mol)
C=C(C)C/C(O)=[O+]/C >> [CH2+]/C(C)=C\C(O)OC  47.0  41.6
C=C(C)C/C(O)=[O+]/C >> C#CC.C=C([OH2+])OC  72.8  61.2